Calculated reactions, lowest barriers found (electronic energies, gas phase; reactants and products apart; ±0.8 kcal/mol)

C1=NOOCN2CC=12
1. C=O.[O-][N+]#CC1=NC1; activation energy 17.2 kcal/mol   reaction energy -56.7 kcal/mol  (retro-[5+2] cycloaddition)


CC1=CC1SN.ClC12OC=C1S2
1. C[C@]12[C@H](SN)[C@H]1[C@]2(C=O)C(=S)Cl; activation energy 3.9 kcal/mol   reaction energy -109.6 kcal/mol


C=CC(CO)/C(Cl)=N/C#N
1. C=C/C=C(/Cl)NC#N.C=O; activation energy 38.9 kcal/mol   reaction energy +25.2 kcal/mol  (loss of formaldehyde)
2. C/C=C\C(Cl)=N\C#N.C=O; activation energy 46.6 kcal/mol   reaction energy +16.6 kcal/mol  (loss of formaldehyde)
3. OC[C@H]1[C@@H]2CN=C=N[C@]12Cl; activation energy 58.6 kcal/mol   reaction energy +37.5 kcal/mol
4. OC[C@H]1[C@@H]2CN=C=N[C@@]12Cl; activation energy 78.1 kcal/mol   reaction energy +77.3 kcal/mol
5. C=CC/C(Cl)=N/C#N.C=O; activation energy 92.2 kcal/mol   reaction energy +19.5 kcal/mol  (loss of formaldehyde)
6. C=C1[C@H](CO)[C@]1(Cl)N=C=N; activation energy 94.8 kcal/mol   reaction energy +29.7 kcal/mol


N[C@H]1CC(=O)[C@]2(Cl)N=CN[C@H]12
1. Cl.NC1CC(=O)c2nc[nH]c21; activation energy 36.1 kcal/mol   reaction energy -1.0 kcal/mol  (loss of hydrogen chloride)
2. NC1/C=N/C=N\C(Cl)=C(/O)C1; activation energy 67.9 kcal/mol   reaction energy +50.9 kcal/mol
3. N[C@@H](CC=O)[C@H]1N=CN=C1Cl; activation energy 70.4 kcal/mol   reaction energy +15.1 kcal/mol
4. N/C=N\C1(Cl)C=C(N)CC1=O; activation energy 79.3 kcal/mol   reaction energy +2.6 kcal/mol
5. N=CNC1(Cl)C=C(N)CC1=O; activation energy 82.9 kcal/mol   reaction energy +2.1 kcal/mol
6. NCCC(=O)C1(Cl)C=NC=N1; activation energy 91.9 kcal/mol   reaction energy +20.3 kcal/mol
7. CC(=O)[C@]1(Cl)N=CN[C@@H]1C=N; activation energy 99.4 kcal/mol   reaction energy +8.2 kcal/mol